Reactions found by calculation (gas phase, electronic energies; products apart; from a machine-learned potential, ±0.8 kcal/mol)

reactant: O=CCC(CC([NH2:1])=[O:2])C1CCC1
product: O=CCC(CC(=[NH:1])[OH:2])C1CCC1
bonds: broken N1–H3; formed O2–H3
reaction energy: 13.2 kcal/mol
barrier: 47.9 kcal/mol

reactant: NC(=O)CC(CC=O)[CH:1]1C[CH2:3][CH2:2]1
product: NC(=O)CC(CC=O)[CH2:1]C[CH:3]=[CH2:2]
bonds: broken C1–C2, C3–H4; formed C1–H4
reaction energy: -0.7 kcal/mol
barrier: 80.8 kcal/mol

reactant: O=CCC(C1CCC1)[CH2:1][C:2](=O)[NH2:3]
product: O=CCC(C1CCC1)[CH3:1].O=[C:2]=[NH:3]
bonds: broken C1–C2, N3–H4; formed C1–H4
reaction energy: 17.5 kcal/mol
barrier: 86.3 kcal/mol

reactant: O=C(CC(C1CCC1)[CH2:1][CH:2]=O)[NH2:3]
product: O=C(CC(C1CCC1)[CH3:1])[NH:3][CH:2]=O
bonds: broken C1–C2, N3–H4; formed C1–H4, C2–N3
reaction energy: -3.4 kcal/mol
barrier: 89.7 kcal/mol